Isomers by computed energy, kcal/mol (gas phase, no zero-point energy; best shapes found; from a machine-learned potential, ±0.7 kcal/mol)

isomer,energy
CO/C(CO)=N/CCC#N,0
COC/C(O)=N\CCC#N,0
CO/C(CO)=N/CC=C=N,29